Loss of hydrogen chloride, calculated (gas phase, electronic energies; products apart; closed-shell steps only; from a machine-learned potential, ±0.6 kcal/mol)

(reaction energy, barrier; kcal/mol)
- CON[C@@]1(Cl)NC[C@@H]1Br → CO/N=C1\NCC1Br.Cl: 5.0, 20.8
- CC(Cl)(CCF)NCN → C/C(=C\CF)NCN.Cl: 18.7, 23.9
- CC1(Cl)CC(O)=CS1 → Cc1cc(O)cs1.Cl: -1.1, 31.8
- CC[C@@H](C)[C@@](C)(Cl)Br → C=C(Br)C(C)CC.Cl: 17.7, 52.4
- CC[C@@H](C)[C@@](C)(Cl)Br → CC/C(C)=C(\C)Br.Cl: 15.2, 54.9
- C=C(C)C(Cl)=C(S)S → C=C(C)C(S)=C=S.Cl: 15.1, 55.4